Lowest calculated barriers found (electronic energies, gas phase; reactants and products apart; closed-shell steps only)

Reactant: N[C@H]1CN2C(=O)CO[C@]12CO
Product: C=CN.O=C1COC(CO)=N1
Reaction energy: 3.4 ± 0.8 kcal/mol
Barrier: 66.3 ± 0.8 kcal/mol

Reactant: N[C@H]1CN2C(=O)CO[C@]12CO
Product: N[C@H]1CN2[C@]3(O)CO[C@]12CO3
Reaction energy: 27.2 ± 0.8 kcal/mol
Barrier: 75.3 ± 0.8 kcal/mol

Reactant: N[C@H]1CN2C(=O)CO[C@]12CO
Product: N[C@H]1COC2=N[C@]1(CO)OC2
Reaction energy: 55.9 ± 0.8 kcal/mol
Barrier: 83.2 ± 0.8 kcal/mol

Reactant: N[C@H]1CN2C(=O)CO[C@]12CO
Product: CN1C(=O)COC1(C=N)CO
Reaction energy: -11.6 ± 0.8 kcal/mol
Barrier: 90.1 ± 0.8 kcal/mol

Reactant: N[C@H]1CN2C(=O)CO[C@]12CO
Product: CO[C@@]12COC(=O)N1C[C@@H]2N
Reaction energy: -2.1 ± 0.8 kcal/mol
Barrier: 91.3 ± 0.8 kcal/mol

Reactant: N[C@H]1CN2C(=O)CO[C@]12CO
Product: NC1C[NH+]2C([O-])=COC12CO
Reaction energy: 34.3 ± 0.8 kcal/mol
Barrier: 92.8 ± 0.8 kcal/mol

* * *

Reactant: COCN[Si@H](C)[C@@H](C)[SiH2]S
Product: C=N[Si@H](C)[C@@H](C)[SiH2]S.CO
Reaction energy: 21.5 ± 0.7 kcal/mol
Barrier: 42.3 ± 0.7 kcal/mol

Reactant: COCN[Si@H](C)[C@@H](C)[SiH2]S
Product: CC[SiH](C)NC[O+](C)[SiH2][S-]
Reaction energy: 1.2 ± 0.7 kcal/mol
Barrier: 50.7 ± 0.7 kcal/mol

Reactant: COCN[Si@H](C)[C@@H](C)[SiH2]S
Product: C/C=[SiH]/S.COCN[SiH2]C
Reaction energy: 54.6 ± 0.7 kcal/mol
Barrier: 65.2 ± 0.7 kcal/mol

Reactant: COCN[Si@H](C)[C@@H](C)[SiH2]S
Product: CC[SiH2]S.COC/N=[SiH]\C
Reaction energy: 52.1 ± 0.7 kcal/mol
Barrier: 81.3 ± 0.7 kcal/mol

Reactant: COCN[Si@H](C)[C@@H](C)[SiH2]S
Product: CC[Si](C)(NCOC)[SiH2]S
Reaction energy: 1.8 ± 0.7 kcal/mol
Barrier: 101.1 ± 2.1 kcal/mol

* * *

Reactant: PC(S)/C=C/Br.[S-]c1c[nH+]oc1
Product: P[C@H](S)[C@@H]1SC2=CON[C@@H]2[C@H]1Br
Reaction energy: -42.8 ± 0.9 kcal/mol
Barrier: 8.2 ± 0.8 kcal/mol

Reactant: PC(S)/C=C/Br.[S-]c1c[nH+]oc1
Product: P/C(S)=C/CBr.Sc1cnoc1
Reaction energy: -39.7 ± 0.8 kcal/mol
Barrier: 17.5 ± 1.0 kcal/mol

Reactant: PC(S)/C=C/Br.[S-]c1c[nH+]oc1
Product: P[C@H](S)C[C@@H](Br)[C@@H]1ON=CC1=S
Reaction energy: -49.6 ± 0.8 kcal/mol
Barrier: 22.8 ± 0.9 kcal/mol

* * *

Reactant: C#CCC1(O)CCN1
Product: C#CCC(=O)CCN
Reaction energy: -12.9 ± 0.6 kcal/mol
Barrier: 37.3 ± 0.6 kcal/mol

Reactant: C#CCC1(O)CCN1
Product: C=C=C.O=C1CCN1
Reaction energy: -0.2 ± 0.6 kcal/mol
Barrier: 46.0 ± 0.6 kcal/mol

Reactant: C#CCC1(O)CCN1
Product: C=C=C.OC1=NCC1
Reaction energy: 15.5 ± 0.6 kcal/mol
Barrier: 50.3 ± 0.6 kcal/mol

Reactant: C#CCC1(O)CCN1
Product: C#C/C=C1/CCN1.O
Reaction energy: 13.9 ± 0.6 kcal/mol
Barrier: 57.5 ± 0.6 kcal/mol

Reactant: C#CCC1(O)CCN1
Product: C#CCC1=NCC1.O
Reaction energy: 15.8 ± 0.6 kcal/mol
Barrier: 57.8 ± 0.6 kcal/mol

Reactant: C#CCC1(O)CCN1
Product: C=C=C.OC1=CCN1
Reaction energy: 32.0 ± 0.6 kcal/mol
Barrier: 68.2 ± 0.6 kcal/mol

* * *

Reactant: CC/C(=C/O)C1(S)C=C1C
Product: C/C=C/C(S)=C(\C=O)CC
Reaction energy: -39.0 ± 0.7 kcal/mol
Barrier: 35.5 ± 0.7 kcal/mol

Reactant: CC/C(=C/O)C1(S)C=C1C
Product: C=C(C)C(=S)/C(=C\O)CC
Reaction energy: -38.1 ± 0.7 kcal/mol
Barrier: 46.9 ± 0.7 kcal/mol

* * *

Reactant: C/C=C(\OC(C)S)SCCC
Product: CC=S.CCCSC(=O)CC
Reaction energy: -3.0 ± 0.8 kcal/mol
Barrier: 29.5 ± 0.8 kcal/mol

Reactant: C/C=C(\OC(C)S)SCCC
Product: C[CH-][SH+]C(C)C(=O)SCCC
Reaction energy: 32.9 ± 0.8 kcal/mol
Barrier: 37.7 ± 0.8 kcal/mol

Reactant: C/C=C(\OC(C)S)SCCC
Product: C=CS.CCCSC(=O)CC
Reaction energy: -0.2 ± 0.8 kcal/mol
Barrier: 42.9 ± 0.8 kcal/mol

Reactant: C/C=C(\OC(C)S)SCCC
Product: C/C=C(\O)SCCC.CC=S
Reaction energy: 16.8 ± 0.8 kcal/mol
Barrier: 45.5 ± 0.8 kcal/mol

* * *

Reactant: O=NCC(=O)C1=CC1
Product: C=NOC1CC1=C=O
Reaction energy: -19.6 ± 0.6 kcal/mol
Barrier: 28.3 ± 0.6 kcal/mol

Reactant: O=NCC(=O)C1=CC1
Product: O=C(/C=N\O)C1=CC1
Reaction energy: -13.9 ± 0.6 kcal/mol
Barrier: 56.4 ± 0.6 kcal/mol

Reactant: O=NCC(=O)C1=CC1
Product: O=N/C=C(/O)C1=CC1
Reaction energy: -0.7 ± 0.6 kcal/mol
Barrier: 57.6 ± 0.6 kcal/mol

* * *

Reactant: CC(C)OC(N)P
Product: CC(C)O.NC=P
Reaction energy: 8.6 ± 0.5 kcal/mol
Barrier: 46.6 ± 0.5 kcal/mol

Reactant: CC(C)OC(N)P
Product: CC(C)O.N=CP
Reaction energy: 15.0 ± 0.5 kcal/mol
Barrier: 54.5 ± 0.5 kcal/mol